Easiest reactions found, calculated (gas phase, electronic energies; relative to separate molecules; machine-learned potential, ±0.4 kcal/mol)

reaction, reaction energy, barrier (kcal/mol)
N#C/C=C\C(F)F.O >> N#CCC(O)C(F)F  -15.7  51.2
N#C/C=C\C(F)F.O >> N=C(O)/C=C\C(F)F  -9.3  56.5
N#C/C=C\C(F)F.O >> N=C=CC(O)C(F)F  10.6  57.4
N#C/C=C\C(F)F.O >> N#CC(O)CC(F)F  -12.9  59.7
CS(=O)/C=C\C#N.O >> C[S+](O)[CH-]C(O)C#N  12.3  29.1
CS(=O)/C=C\C#N.O >> CS(=O)C(O)CC#N  -17.9  50.8
CS(=O)/C=C\C#N.O >> CS(=O)/C=C\C(=N)O  -10.4  55.3
CS(=O)/C=C\C#N.O >> CS(=O)CC(O)C#N  -15.5  61.0
C=CC#N.O >> N#CCCO  -12.9  51.6
C=CC#N.O >> C=CC(=N)O  -10.4  55.2
C=CC#N.O >> N=C=CCO  14.0  60.1
C=CC#N.O >> CC(O)C#N  -11.6  61.1
C=CC#N.O >> C=C/C=N/O  28.4  91.8
N#C/C=C/N.O >> N#CCC(N)O  -11.6  47.3
N#C/C=C/N.O >> N=C(O)/C=C/N  -9.6  56.8
N#C/C=C/N.O >> N=C=CC(N)O  16.7  60.8
N#C/C=C/N.O >> N#CC(O)CN  -4.1  73.6